Calculated barriers (electronic energies, gas phase; relative to separate molecules; closed-shell steps only; machine-learned potential)

From C=C[C@]1(F)CC[C@@H](N)O1

| product | barrier (kcal/mol) | kind |
|---|---|---|
| C=CC(O)(F)CCC=N | 49.7 ± 0.6 |  |
| C/C=C(/F)CCC(N)=O | 61.4 ± 0.7 |  |
| C=CC(O)(F)C/C=C/N | 64.1 ± 0.6 |  |
| C=CC1(F)CC=CO1.N | 74.4 ± 0.6 | loss of ammonia |
| C=C=C(F)CCC(N)O | 87.6 ± 0.6 |  |
| C=C/C(F)=C/CC(N)O | 89.3 ± 0.6 |  |

From CCOCO.CPC1=C(C)S1

| product | barrier (kcal/mol) | kind |
|---|---|---|
| CP/C=C(\C)SC(C)OCO | 22.7 ± 0.8 |  |

From C=COC(C)OCCl

| product | barrier (kcal/mol) | kind |
|---|---|---|
| C=COC(C)Cl.C=O | 47.9 ± 0.6 | loss of formaldehyde |
| C=COCCl.CC=O | 51.6 ± 0.6 | loss of acetaldehyde |
| C=CO.C=COCCl | 68.7 ± 0.6 |  |
| C[C@@H]1O[C@H](C)[C@H](Cl)O1 | 85.6 ± 0.6 |  |

From C[C@H]1C=CO[C@](C)(Cl)[C@H]1O

| product | barrier (kcal/mol) | kind |
|---|---|---|
| C[C@H]1C[C@H]2O[C@@H]1[C@@](C)(Cl)O2 | 61.4 ± 0.7 |  |
| C=C(Cl)[C@@H](O)[C@@H](C)CC=O | 67.8 ± 0.7 |  |
| C/C=C/COC(C)(Cl)C=O | 68.3 ± 0.7 |  |
| C=C(Cl)[C@@H](O)[C@@H](C)/C=C\O | 77.0 ± 0.7 |  |
| C/C(Cl)=C(/O)C(C)CC=O | 83.9 ± 0.7 |  |

From NC(O)C(=O)CO

| product | barrier (kcal/mol) | kind |
|---|---|---|
| N.O=CC(=O)CO | 40.4 ± 0.5 | loss of ammonia |
| N[C@H]1O[C@@]1(O)CO | 55.0 ± 0.5 |  |
| N=CC(=O)CO.O | 58.8 ± 0.5 | loss of water |
| N[C@H](O)[C@]1(O)CO1 | 60.6 ± 0.5 |  |
| N[C@H](O)[C@@]1(O)CO1 | 61.6 ± 0.5 |  |
| NC(O)/C(O)=C\O | 74.5 ± 0.5 | [1,3] hydrogen shift |

From COC(C)SOC(C)(C)F

| product | barrier (kcal/mol) | kind |
|---|---|---|
| C=C(C)OSC(C)OC.F | 51.4 ± 0.7 | loss of hydrogen fluoride |
| C=COC.CC(C)(F)OS | 56.5 ± 0.7 |  |
| CC(C)(O)F.COC(C)=S | 58.4 ± 0.7 |  |
| C=CSOC(C)(C)F.CO | 69.7 ± 0.7 | loss of methanol |
| C=C(C)F.COC(C)SO | 72.7 ± 0.7 |  |
| CC=O.CSOC(C)(C)F | 73.6 ± 0.7 | loss of acetaldehyde |
| C=O.CCSOC(C)(C)F | 88.7 ± 2.1 | loss of formaldehyde |
| C=O.C[C]SOC(C)(C)F.[H][H] | 103.6 ± 0.7 |  |

From CC(CC(C)(C)C)O/C=C\P

| product | barrier (kcal/mol) | kind |
|---|---|---|
| C/C=C/C(C)(C)C.O=CCP | 46.0 ± 0.8 |  |
| CCCC(C)(C)C.O=CC=P | 55.5 ± 0.8 |  |
| C=C(C)C.CC(C)O/C=C\P | 93.1 ± 2.2 |  |

From C=C1NCCC1O

| product | barrier (kcal/mol) | kind |
|---|---|---|
| C[C@]12NCC[C@H]1O2 | 44.2 ± 0.5 |  |
| CC1=NCCC1O | 65.6 ± 0.5 | [1,3] hydrogen shift |
| C=C1C=CCN1.O | 71.5 ± 0.5 | loss of water |
| O[C@H]1CCN2C[C@H]12 | 76.5 ± 0.5 |  |
| C=CC(O)C(C)=N | 80.5 ± 2.1 |  |
| C=C(C=O)NCC | 90.7 ± 0.5 |  |